Loss of hydrogen bromide, calculated (electronic energies, gas phase; products apart; closed-shell steps only; machine-learned potential)

barrier, reaction energy in kcal/mol
CCCN(N)C(O)Br | Br.CCCN(N)C=O | 2.5 ± 0.6 | -1.8 ± 0.6
C[Si@@H]1O[C@@]1(C)Br | Br.CC1=[Si](C)O1 | 43.1 ± 0.4 | +42.3 ± 0.4
COC(O)(Br)C1=NC1 | Br.CO/C(O)=C1C=N\1 | 57.7 ± 2.1 | +37.7 ± 0.6
C=C(Cl)[C@@H]1CO[C@]1(Br)CO | Br.C=C(Cl)C1=C(CO)OC1 | 39.1 ± 0.7 | +22.9 ± 0.7
CC[C@@H](F)[C@@](F)(Br)[C@@H](C)Cl | Br.CC/C(F)=C(\F)C(C)Cl | 60.8 ± 0.7 | +22.1 ± 0.7
CC[C@@H](F)[C@@](F)(Br)[C@@H](C)Cl | Br.CCC(F)/C(F)=C(\C)Cl | 61.2 ± 0.7 | +22.0 ± 0.7